Computed reactions and barriers (gas phase, no zero-point energy; reactants and products apart; closed-shell steps only; from a machine-learned potential)

CN(C)[C:1]#[N:2].C[P:4](C)(C)=[CH2:3]>>CN(C)[C:1]1=[N:2][P:4](C)(C)(C)[CH2:3]1
formed C1–C3, N2–P4
Ea = 9.8 ± 0.7 kcal/mol, ΔE -19.8 ± 0.7 kcal/mol

C=C1SO[S:1][CH:2]1[CH2:3]C>>C=C(SO[SH:1])/[CH:2]=[CH:3]/C
broken S1–C2, C3–H4; formed S1–H4
Ea = 56.0 ± 2.1 kcal/mol, ΔE 15.4 ± 0.6 kcal/mol

O1SC(=[CH2:1])[CH:2]([CH2:3][CH3:4])S1>>O1SC([CH3:1])=[CH:2]S1.[CH2:3]=[CH2:4]
broken C2–C3, C4–H5; formed C1–H5
Ea = 60.7 ± 0.6 kcal/mol, ΔE 26.1 ± 0.6 kcal/mol

C(C1SOS[C:2]1=[CH2:1])[CH3:3]>>C1[C@H]2SOS[C@@H:2]2[CH2:1][CH2:3]1
broken C3–H4; formed C1–C3, C2–H4
Ea = 100.6 ± 0.6 kcal/mol, ΔE -6.0 ± 0.6 kcal/mol

CC(C)(C)/C(=C(\F)[CH2:2][OH:3])[CH3:1]>>CC(C)(C)C(C(F)=[CH2:2])=[CH2:1].[OH2:3]
broken C1–H4, C2–O3; formed O3–H4
Ea = 68.4 ± 0.8 kcal/mol, ΔE 9.0 ± 0.7 kcal/mol